Calculated relative energies of isomers, kcal/mol (gas phase, no zero-point energy; best shapes found; machine-learned potential, ±0.5 kcal/mol)

CC1=C([SiH3])CNCO1 < C#CC(C)([SiH3])OCN < CC1([SiH3])[C-]=C[NH2+]CO1
0.0, 39.5, 73.7

C[BH2-]/[O+]=C\[C@@H]1CO[C@H]1C < B[C@H](OC)C(=C)[C@H](C)O < B[C@H](OC)[C@@H]1CO[C@H]1C
0.0, 2.0, 14.7

O=C(F)C=C=S < O=C=CC(F)=S < O=C1C=C(F)S1 < O=C=C=C(F)S < OC#CC(F)=S
0.0, 6.8, 13.8, 28.3, 43.7

CN/C=C/C(=O)F < CN/C=C(\F)C=O < CN/C=C\O[C]F < CN[C@H]1[C@H]2O[C@@]12F
0.0, 23.8, 68.0, 91.7